Calculated relative energies of isomers, kcal/mol (electronic energies, gas phase; best shapes found; machine-learned potential)

| isomer | energy |
|---|---|
| C/C=C(\C=O)C(C)P | 0.0 |
| CC(P)C1=COCC1 | 1.1 ± 0.6 |
| C[C@H]1P[C@]12CCOC2 | 2.3 ± 0.6 |

| isomer | energy |
|---|---|
| CCc1ccc[nH]1 | 0.0 |
| CCC1=CCC=N1 | 14.3 ± 0.5 |
| C/C=C1\CCC=N1 | 15.0 ± 0.5 |
| C=C1C=NC1CC | 43.9 ± 0.5 |
| C/C=C1/N[C@H]2C[C@@H]12 | 55.7 ± 0.5 |
| CCC1=N[C@H]2C[C@@H]12 | 58.2 ± 0.5 |

| isomer | energy |
|---|---|
| CC(N)C#CBr | 0.0 |
| CC1N/C1=C/Br | 0.2 ± 0.4 |
| C/C(N)=C/[C]Br | 9.7 ± 0.4 |

| isomer | energy |
|---|---|
| C=CCC(C)(N)C=O | 0.0 |
| C=CCO/C=C(\C)N | 19.4 ± 0.6 |
| C=C[CH-]/[O+]=C\C(C)N | 57.7 ± 0.6 |
| C=CCO/C=C(\[CH2-])[NH3+] | 85.4 ± 0.6 |

| isomer | energy |
|---|---|
| CSC1=CC=C(C=N)C1 | 0.0 |
| CSC1C=CC(C=N)=C1 | 7.2 ± 0.6 |
| CSC1=CC(C=N)C=C1 | 7.6 ± 0.6 |
| CSC1C=CC(=C=N)C1 | 14.3 ± 0.6 |

| isomer | energy |
|---|---|
| C=CC(O)(BC)CCC | 0.0 |
| C=C=C(CCC)[BH-](C)[OH2+] | 5.3 ± 0.6 |
| C=C[BH-](C)C(=[OH+])CCC | 13.0 ± 0.6 |

| isomer | energy |
|---|---|
| C/C=C(\CO/C=N/C)PF | 0.0 |
| CN1COC/C1=C\CPF | 0.4 ± 0.7 |
| C/C=C(\CO/C=N\C)PF | 5.8 ± 0.7 |
| C=CC1(PF)COCN1C | 8.9 ± 0.7 |
| C=C/C(COCNC)=P\F | 13.8 ± 0.7 |
| C=NCOC/C(=C/C)PF | 15.2 ± 0.7 |

| isomer | energy |
|---|---|
| C=C1CCC(CC)C1=S | 0.0 |
| C=C(C=S)CC/C=C/C | 19.8 ± 0.6 |
| C=CCCC(=C=S)CC | 25.9 ± 0.6 |

| isomer | energy |
|---|---|
| C[C@]12OCC[C@@]1(C#N)S2 | 0.0 |
| C=C1OCCC1(S)C#N | 8.0 ± 0.7 |
| C=CC(S)(C#N)C(C)=O | 8.7 ± 0.7 |
| C=C(OCC)C(=S)C#N | 20.6 ± 0.7 |
| C=C1OCCC12SC2=N | 23.3 ± 0.7 |

| isomer | energy |
|---|---|
| N=NC1=COCN1 | 0.0 |
| C=NC(C=O)N=N | 6.6 ± 0.5 |
| [NH2+]=NC1=COC[N-]1 | 12.8 ± 2.1 |